Calculated barriers (electronic energies, gas phase; closed-shell steps only)

**C[C@@]12C[C@@H](Br)[C@@H]1NO2**
→ CC1(CCBr)C=NO1: activation energy 62.6 ± 2.1 kcal/mol

---

**C=C(BC=O)C(=S)CC#CC**
→ C=C1[BH-](C#[O+])C(C)=CCC1=S: activation energy 41.2 ± 0.8 kcal/mol
→ CC#CCC1=C(C)B(C=O)S1: activation energy 50.9 ± 0.8 kcal/mol
→ C=C=C1CC2=[S+][BH-](C=O)C2C1: activation energy 63.7 ± 0.8 kcal/mol